Calculated relative energies of isomers, kJ/mol (gas phase, no zero-point energy; best shapes found; from a machine-learned potential, ±2 kJ/mol)

CSC(=N)C(=N)N  0
CSC1=C(N)NN1  217
CSC1=[NH+][N-]C1N  295
CSC1=C([NH-])[NH2+]N1  363

C[C@@]1(O)CCO[C@]1(C)S  0
CCOC(C)(S)C(C)=O  27
CCO[C@]1(C)S[C@]1(C)O  42

CCOC(C=N)NC=O  0
CCOC1CNOC=N1  157
CCOC1C[NH+]([O-])C=N1  261

C#CC(C)(F)F  0
CC(F)=C=CF  36
CC=C=C(F)F  36
CC1(F)C=C1F  96